Calculated reactions (gas phase, electronic energies; reactants and products apart; closed-shell steps only)

CC[CH2:1][NH:2][O:3][CH2:4][Br:5] → CC[CH:1]([NH2:2])[Br:5].[O:3]=[CH2:4] (loss of formaldehyde): broken C1-H6, N2-O3, C4-Br5; formed C1-Br5, N2-H6; barrier 61 ± 1 kcal/mol; ΔE -25 ± 1 kcal/mol

C[CH2:1][CH2:2][NH:3]OCBr → BrCO[NH2:3].C[CH:1]=[CH2:2] (loss of propene): broken C1-H4, C2-N3; formed N3-H4; barrier 78 ± 1 kcal/mol; ΔE 21 ± 1 kcal/mol

CC(C)(F)O/[N:1]=C(\N)[NH:2]S → CC(C)(F)O[NH:1]/C(N)=[N:2]/S ([1,3] hydrogen shift): broken N2-H3; formed N1-H3; barrier 40 ± 1 kcal/mol; ΔE 2 ± 1 kcal/mol

CC(C)(F)O/N=C(\[NH2:1])[NH:2]S → CC(C)(F)O/N=C(\[NH3+:1])[N-:2]S ([1,3] hydrogen shift): broken N2-H3; formed N1-H3; barrier 53 ± 1 kcal/mol; ΔE 33 ± 1 kcal/mol

CC(C)(F)O/[N:1]=C(/NS)[NH2:2] → CC(C)(F)O[NH:1]C(NS)=[NH:2] (rearrangement): broken N2-H3; formed N1-H3; barrier 74 ± 1 kcal/mol; ΔE 8 ± 1 kcal/mol

C[C:1](F)([CH3:2])[O:3]/N=[C:4](\N)NS → C[C:1](F)=[CH2:2].N[CH:4](N=[O:3])NS (fragmentation): broken C1-O3, C2-H5; formed C4-H5; barrier 81 ± 1 kcal/mol; ΔE 53 ± 1 kcal/mol

C1=N[CH2:2]NNC1=[CH2:1] → C1=C([CH3:1])NN[CH:2]=N1 ([1,5] hydrogen shift): broken C2-H3; formed C1-H3; barrier 56 ± 1 kcal/mol; ΔE -4 ± 1 kcal/mol

C1=N[CH2:2][NH:3][NH:4]C1=[CH2:1] → C(=N/[CH:2]=[NH:3])/C([CH3:1])=[NH:4] (rearrangement): broken C2-H5, N3-N4; formed C1-H5; barrier 61 ± 1 kcal/mol; ΔE -13 ± 1 kcal/mol

C1=NCN[NH:2]C1=[CH2:1] → C1=NCN[N:2]=C1[CH3:1] ([1,3] hydrogen shift): broken N2-H3; formed C1-H3; barrier 65 ± 1 kcal/mol; ΔE -10 ± 1 kcal/mol

C=C1C=N[CH2:1]N[NH:2]1 → C=C1[CH-]N=[CH:1]N[NH2+:2]1 (hydrogen shift): broken C1-H3; formed N2-H3; barrier 71 ± 1 kcal/mol; ΔE 54 ± 1 kcal/mol

C1=NC[NH:3]N[C:2]1=[CH2:1] → C1=NC[N:3]2N[C:2]12[CH3:1] (rearrangement): broken N3-H4; formed C1-H4, C2-N3; barrier 82 ± 1 kcal/mol; ΔE 6 ± 1 kcal/mol

C=C1C=[N:1][CH2:2][NH:3]N1 → C=C(C=[NH:1])N[N:3]=[CH2:2] (rearrangement): broken N1-C2, N3-H4; formed N1-H4; barrier 97 ± 1 kcal/mol; ΔE 5 ± 1 kcal/mol

BrCC(C=[CH2:3])=[CH2:4].O=C=N[CH:2]=[CH2:1] → O=C=N[CH:2]1[CH2:1][CH2:3]C=C(CBr)[CH2:4]1 ([4+2] cycloaddition): formed C1-C3, C2-C4; barrier 21 ± 1 kcal/mol; ΔE -46 ± 1 kcal/mol

C=C(CBr)[CH:4]=[CH2:3].O=[C:2]=NC=[CH2:1] → C=C(CBr)[CH:4]1[C:2](=O)N=C[CH2:1][CH2:3]1 ([4+2] cycloaddition): formed C1-C3, C2-C4; barrier 26 ± 1 kcal/mol; ΔE -28 ± 1 kcal/mol

BrCC(C=[CH2:3])=[CH2:4].C=C[N:1]=[C:2]=O → C=C[N:1]1[C:2](=O)[CH2:4]C(CBr)=C[CH2:3]1 ([4+2] cycloaddition): formed N1-C3, C2-C4; barrier 36 ± 1 kcal/mol; ΔE -35 ± 1 kcal/mol

BrCC(C=[CH2:3])=[CH2:4].C=CN=[C:1]=[O:2] → C=C/N=[C:1]1/[O:2][CH2:4]C(CBr)=C[CH2:3]1 ([4+2] cycloaddition): formed C1-C3, O2-C4; barrier 38 ± 1 kcal/mol; ΔE -9 ± 1 kcal/mol

OC1=C(F)[CH:1](S)[O:2]1 → OC(/C(F)=[CH:1]/S)=[O:2] (ring opening): broken C1-O2; barrier 12 ± 1 kcal/mol; ΔE -50 ± 1 kcal/mol

OC1=C(F)[CH:1](S)[O:2]1 → OC(/C(F)=[CH:1]\S)=[O:2] (ring opening): broken C1-O2; barrier 21 ± 1 kcal/mol; ΔE -49 ± 1 kcal/mol

FC1=[C:2]([OH:1])[O:3]C1S → FC(C(S)[OH:3])=[C:2]=[O:1] (rearrangement): broken O1-H4, C2-O3; formed O3-H4; barrier 57 ± 1 kcal/mol; ΔE -10 ± 1 kcal/mol

CN[C:1](SC)([CH3:2])[F:3] → CN[C:1](SC)=[CH2:2].[FH:3] (loss of hydrogen fluoride): broken C1-F3, C2-H4; formed F3-H4; barrier 34 ± 1 kcal/mol; ΔE 16 ± 1 kcal/mol

CS[C:2](C)([NH:1]C)[F:3] → CS/[C:2](C)=[N:1]/C.[FH:3] (loss of hydrogen fluoride): broken N1-H4, C2-F3; formed F3-H4; barrier 37 ± 1 kcal/mol; ΔE 8 ± 1 kcal/mol

C[NH:1][C:2](C)(F)[S:3]C → C/[N:1]=[C:2](/C)F.C[SH:3] (loss of methanethiol): broken N1-H4, C2-S3; formed S3-H4; barrier 53 ± 1 kcal/mol; ΔE 15 ± 1 kcal/mol

CS[C:3](C)([NH:2][CH3:1])[F:4] → CS[C:3](C)=[NH:2].[CH3:1][F:4] (loss of fluoromethane): broken C1-N2, C3-F4; formed C1-F4; barrier 91 ± 1 kcal/mol; ΔE 15 ± 1 kcal/mol

CS[C:2](F)([NH:1]C)[CH3:3] → CS/[C:2](F)=[N:1]/C.[CH4:3] (loss of methane): broken N1-H4, C2-C3; formed C3-H4; barrier 108 ± 2 kcal/mol; ΔE 13 ± 1 kcal/mol